Computed reactions, easiest found (electronic energies, gas phase; relative to separate molecules; ±2 kJ/mol)

reactant: C=CO.O=C/C=C/c1ccccc1
product: O=C[C@@H]1C=C2C=CC=C[C@@H]2[C@@H](O)C1
reaction energy: -32 kJ/mol
barrier: 142 kJ/mol

reactant: C=CO.O=C/C=C/c1ccccc1
product: O=C/C=C/C1=C[C@@H]2C=C[C@H]1C[C@H]2O
reaction energy: 1 kJ/mol
barrier: 148 kJ/mol